Lowest calculated barriers found (gas phase, no zero-point energy; products apart; closed-shell steps only)

reactant: Cc1ccc(/C=C/CO)cc1
product: C=Cc1ccc(C)cc1.C=O
barrier: 301 ± 9 kJ/mol
reaction energy: 85 ± 2 kJ/mol

reactant: C=CC(O)Oc1ccccc1
product: O=C1C=CC=CC1C/C=C/O
barrier: 151 ± 2 kJ/mol
reaction energy: 52 ± 2 kJ/mol

reactant: C=CC(O)Oc1ccccc1
product: C=CC=O.O=C1C=CC=CC1
barrier: 186 ± 2 kJ/mol
reaction energy: 114 ± 2 kJ/mol

reactant: C=CC(O)Oc1ccccc1
product: C=CC=O.Oc1ccccc1
barrier: 187 ± 2 kJ/mol
reaction energy: 35 ± 2 kJ/mol

reactant: C=CC(O)Oc1ccccc1
product: O[C@H]1OC2=C[C@@H]3C=C[C@H]2C[C@@H]31
barrier: 340 ± 2 kJ/mol
reaction energy: 277 ± 2 kJ/mol

reactant: C=CC(O)Oc1ccccc1
product: C=C.O=COc1ccccc1
barrier: 356 ± 2 kJ/mol
reaction energy: 26 ± 2 kJ/mol

reactant: C=CC(O)Oc1ccccc1
product: O[C@H]1OC2=C[C@H]3C=C[C@@H]2C[C@H]31
barrier: 358 ± 2 kJ/mol
reaction energy: 286 ± 2 kJ/mol

reactant: C=CC(O)Oc1ccccc1
product: C=CC1O[C@H]2C=CC=C[C@@H]2O1
barrier: 375 ± 2 kJ/mol
reaction energy: 149 ± 2 kJ/mol

reactant: CC/C=C/C(O)C(=O)O
product: CCC/C=C/O.O=C=O
barrier: 175 ± 2 kJ/mol
reaction energy: -26 ± 2 kJ/mol

reactant: CC/C=C/C(O)C(=O)O
product: CC/C=C/C=O.O.[C-]#[O+]
barrier: 244 ± 2 kJ/mol
reaction energy: 101 ± 2 kJ/mol

reactant: CC/C=C/C(O)C(=O)O
product: CC/C=C/[C@]1(O)O[C@H]1O
barrier: 246 ± 2 kJ/mol
reaction energy: 129 ± 2 kJ/mol

reactant: CC/C=C/C(O)C(=O)O
product: CC[C@H]1C[C@H](O)C(=O)O1
barrier: 284 ± 2 kJ/mol
reaction energy: -36 ± 2 kJ/mol

reactant: CC/C=C/C(O)C(=O)O
product: CC/C=C/C(O)=C(O)O
barrier: 319 ± 2 kJ/mol
reaction energy: 84 ± 2 kJ/mol

reactant: CC/C=C/C(O)C(=O)O
product: CC/C=C/CO.O=C=O
barrier: 323 ± 2 kJ/mol
reaction energy: -13 ± 2 kJ/mol

reactant: CC/C=C/C(O)C(=O)O
product: C/C=C\[C@H]1[C@@H](O)C1(O)O
barrier: 343 ± 2 kJ/mol
reaction energy: 156 ± 2 kJ/mol

reactant: CC/C=C/C(O)C(=O)O
product: C#CCC.OC=C(O)O
barrier: 360 ± 2 kJ/mol
reaction energy: 267 ± 2 kJ/mol

reactant: OC(/C=C/C(F)F)c1ccc(C(F)(F)F)cc1
product: C=CC(F)F.O=Cc1ccc(C(F)(F)F)cc1
barrier: 370 ± 5 kJ/mol
reaction energy: 51 ± 5 kJ/mol

reactant: N#CC/C=C/C(O)c1cccs1
product: N#C/C=C/[C@H]1[C@@H](O)[C@@]12CC=CS2
barrier: 267 ± 4 kJ/mol
reaction energy: 115 ± 4 kJ/mol

reactant: N#CC/C=C/C(O)c1cccs1
product: N#CC/C=C/C(=O)C1CC=CS1
barrier: 309 ± 4 kJ/mol
reaction energy: 28 ± 4 kJ/mol

reactant: N#CC/C=C/C(O)c1cccs1
product: N#CC/C=C/C=O.c1ccsc1
barrier: 341 ± 4 kJ/mol
reaction energy: 56 ± 4 kJ/mol

reactant: N#CC/C=C/C(O)c1cccs1
product: C=CCC#N.O=Cc1cccs1
barrier: 366 ± 4 kJ/mol
reaction energy: 49 ± 4 kJ/mol

reactant: C#C/C=C\C(O)C(=C)C
product: C[C@]12CC=C=C[C@H]1[C@H]2O
barrier: 156 ± 2 kJ/mol
reaction energy: 61 ± 2 kJ/mol

reactant: C#C/C=C\C(O)C(=C)C
product: C[C@]12C=C=C[C@H](C1)[C@@H]2O
barrier: 243 ± 8 kJ/mol
reaction energy: 122 ± 2 kJ/mol

reactant: CSC(O)/C=C\CCO
product: CS.O=C/C=C\CCO
barrier: 209 ± 3 kJ/mol
reaction energy: 56 ± 3 kJ/mol

reactant: CSC(O)/C=C\CCO
product: C=CCC(O)SC.C=O
barrier: 217 ± 3 kJ/mol
reaction energy: 84 ± 3 kJ/mol

reactant: CSC(O)/C=C\CCO
product: CS.O/C=C/C=C\CO
barrier: 236 ± 3 kJ/mol
reaction energy: 86 ± 3 kJ/mol

reactant: CSC(O)/C=C\CCO
product: CS[C@H](O)C[C@H]1CCO1
barrier: 311 ± 3 kJ/mol
reaction energy: 35 ± 3 kJ/mol

reactant: CSC(O)/C=C\CCO
product: CSC=C=CCCO.O
barrier: 335 ± 3 kJ/mol
reaction energy: 106 ± 3 kJ/mol

reactant: CC/C=C\C(O)c1ccc(C)cc1
product: CCC=C=Cc1ccc(C)cc1.O
barrier: 326 ± 2 kJ/mol
reaction energy: 76 ± 2 kJ/mol